Calculated reaction energies (electronic energies, gas phase; reactants and products apart; closed-shell steps only; ±0.03 eV)

Reactant: O=C=C1C(C(=O)[SiH3])P1F
Product: O=C1OC([SiH3])=C/C1=P/F
Reaction energy: -1.13 eV

Reactant: O=C=C1C(C(=O)[SiH3])P1F
Product: O=C=C1C=C([SiH3])OP1F
Reaction energy: -1.61 eV

Reactant: O=C=C1C(C(=O)[SiH3])P1F
Product: O=C1OC([SiH3])C2=P(F)=C12
Reaction energy: 0.18 eV

Reactant: O=C=C1C(C(=O)[SiH3])P1F
Product: O=C1OC([SiH3])=C2C1P2F
Reaction energy: -0.01 eV

Reactant: O=C=C1C(C(=O)[SiH3])P1F
Product: O=C=C1C(C(O)=[SiH2])P1F
Reaction energy: 1.21 eV

Reactant: O=C=C1C(C(=O)[SiH3])P1F
Product: O=C=C1/C(=C(/O)[SiH3])P1F
Reaction energy: 0.46 eV

Reactant: O=C=C1C(C(=O)[SiH3])P1F
Product: O=C=C=CP(F)C(=O)[SiH3]
Reaction energy: 0.87 eV

---

Reactant: COC(N)(N)C(C)CN
Product: CC(CN)C(=N)N.CO
Reaction energy: 0.43 eV

Reactant: COC(N)(N)C(C)CN
Product: COC(=N)C(C)CN.N
Reaction energy: 0.29 eV

Reactant: COC(N)(N)C(C)CN
Product: C.CC(N)(CN)C(N)=O
Reaction energy: -0.71 eV

Reactant: COC(N)(N)C(C)CN
Product: C=N.CCC(N)(N)OC
Reaction energy: 1.10 eV

Reactant: COC(N)(N)C(C)CN
Product: COC(N)(N)C(C)C=N.[H][H]
Reaction energy: 1.34 eV

Reactant: COC(N)(N)C(C)CN
Product: COC(N)(N)CC(C)N
Reaction energy: 0.09 eV

---

Reactant: CC#C/C(P)=C/C
Product: CC#CC(=P)CC
Reaction energy: -0.09 eV

Reactant: CC#C/C(P)=C/C
Product: C/C=C1\P\C1=C\C
Reaction energy: 0.07 eV

---

Reactant: CCC(N)C(Br)=C(Cl)Cl
Product: CCC=N.ClC(Cl)=CBr
Reaction energy: 0.95 eV

Reactant: CCC(N)C(Br)=C(Cl)Cl
Product: C/C=C\C(Br)=C(Cl)Cl.N
Reaction energy: 0.65 eV

Reactant: CCC(N)C(Br)=C(Cl)Cl
Product: CC.N=CC(Br)=C(Cl)Cl
Reaction energy: 0.83 eV

---

Reactant: C=NOC.NC(F)CO
Product: CONCNC(F)CO
Reaction energy: -0.30 eV

---

Reactant: CC1N=C(S)CC=C1CCl
Product: CC1NC(=S)CC=C1CCl
Reaction energy: -0.41 eV

Reactant: CC1N=C(S)CC=C1CCl
Product: CC1=N[C@@]2(S)C[C@H]2[C@H]1CCl
Reaction energy: 0.51 eV

Reactant: CC1N=C(S)CC=C1CCl
Product: C.Sc1ccc(CCl)cn1
Reaction energy: -0.30 eV

Reactant: CC1N=C(S)CC=C1CCl
Product: C/C=C(/CCl)C(C)N=C=S
Reaction energy: 0.18 eV

Reactant: CC1N=C(S)CC=C1CCl
Product: C[C@@H]1N[C@]2(S)C[C@@H]2/C1=C\Cl
Reaction energy: 1.02 eV

---

Reactant: CCC[SiH2]C(C)CO
Product: C=C(C)[SiH2]CCC.O
Reaction energy: 0.40 eV

Reactant: CCC[SiH2]C(C)CO
Product: C=O.CCC[SiH2]CC
Reaction energy: 0.79 eV

Reactant: CCC[SiH2]C(C)CO
Product: CCC[SiH](C)CCO
Reaction energy: -0.48 eV

---

Reactant: N#C[C@@H]1N[C@H]1N.OC/C(O)=N\S
Product: N=C([C@@H]1N[C@H]1N)N(S)C(=O)CO
Reaction energy: -0.70 eV

---

Reactant: OCC(Br)C(F)(F)F
Product: C=C(Br)C(F)(F)F.O
Reaction energy: 0.67 eV

Reactant: OCC(Br)C(F)(F)F
Product: Br.O=CCC(F)(F)F
Reaction energy: 0.34 eV

Reactant: OCC(Br)C(F)(F)F
Product: Br.O/C=C\C(F)(F)F
Reaction energy: 0.60 eV

Reactant: OCC(Br)C(F)(F)F
Product: OCC(F)C(F)(F)Br
Reaction energy: 0.62 eV

Reactant: OCC(Br)C(F)(F)F
Product: F.OCC(Br)=C(F)F
Reaction energy: 1.45 eV

Reactant: OCC(Br)C(F)(F)F
Product: C=O.FC(F)(F)CBr
Reaction energy: 0.87 eV

Reactant: OCC(Br)C(F)(F)F
Product: O=CC(Br)C(F)(F)F.[H][H]
Reaction energy: 1.30 eV

---

Reactant: FC1C=CN=C1Br
Product: FC1=CC=NC1Br
Reaction energy: -0.17 eV

Reactant: FC1C=CN=C1Br
Product: FC1=C(Br)N=CC1
Reaction energy: -0.06 eV

Reactant: FC1C=CN=C1Br
Product: FC1(Br)C=CC=N1
Reaction energy: -0.22 eV

Reactant: FC1C=CN=C1Br
Product: FC1C=NC(Br)=C1
Reaction energy: 0.08 eV

---

Reactant: CCS/C=C1\C=CSN1
Product: CCSC1N/C1=C\C=S
Reaction energy: 1.24 eV

Reactant: CCS/C=C1\C=CSN1
Product: CCSCc1ccsn1
Reaction energy: -1.15 eV

Reactant: CCS/C=C1\C=CSN1
Product: CCS[C@@H]1C(=N)[C@H]1C=S
Reaction energy: 1.21 eV

Reactant: CCS/C=C1\C=CSN1
Product: C=C.S=CC1C=CSN1
Reaction energy: 1.52 eV

Reactant: CCS/C=C1\C=CSN1
Product: CC.S=Cc1ccsn1
Reaction energy: -0.33 eV

---

Reactant: CC[Si@@H](N)[C@@](C)(N)CO
Product: C=C(C)N.CC[SiH](N)O
Reaction energy: -0.91 eV

Reactant: CC[Si@@H](N)[C@@](C)(N)CO
Product: CC[Si@@H](N)[C@@](C)([NH3+])[CH-]O
Reaction energy: 2.84 eV